Calculated reaction energies (gas phase, electronic energies; relative to the pair in contact; products in contact; ±1.1 kcal/mol)

# C=[N+]([O-])[O-].O=C(Cl)Cc1ccc(Cl)cc1

| product | reaction energy (kcal/mol) | kind |
|---|---|---|
| C=[N+]([O-])O.[O-]/C(Cl)=C\c1ccc(Cl)cc1 | -2.4 | hydrogen transfer between molecules |
| C[N+](=O)[O-].[O-]/C(Cl)=C\c1ccc(Cl)cc1 | -16.5 | hydrogen transfer between molecules |
| C[N+](=O)[O-].O=C(Cl)Cc1[c-]cc(Cl)cc1 | 32.2 | hydrogen transfer between molecules |
| O=C(CC[N+](=O)[O-])c1ccc(Cl)cc1.[Cl-] | -33.6 |  |

# C=[N+]([O-])[O-].CC(Br)C(C)(C)C

| product | reaction energy (kcal/mol) | kind |
|---|---|---|
| C=[N+]([O-])OC(C)C(C)(C)C.[Br-] | -11.0 | substitution at carbon |
| CC(C[N+](=O)[O-])C(C)(C)C.[Br-] | -40.0 | substitution at carbon |
| C=CC(C)(C)C.C=[N+]([O-])O.[Br-] | -14.0 | loss of bromide |